Calculated relative energies of isomers, kJ/mol (electronic energies, gas phase; best shapes found; machine-learned potential)

FC(F)(F)/C=C\C=C\OC(F)(F)F < FC(F)(F)O[C@H]1[C@H]2[C@@H]1[C@@H]2C(F)(F)F < FC(F)=C[C@H]1[C@@H](F)[C@@H]1OC(F)(F)F < FC(F)(F)O[C][C@H]1C[C@@H]1C(F)(F)F
0, 106 ± 4, 124 ± 4, 204 ± 4

---

C#CC(=O)S(=O)CO < C#CC1(CO)OS1=O < C#CC1(CO)OOS1 < C#CC([S-])(CO)[O+]=O
0, 12 ± 2, 300 ± 2, 392 ± 9

---

O=C1SC=C(S)C1(F)F < O=C1SCC(=S)C1(F)F < FC(F)=C1OC(=S)CS1 < O=CC(F)(F)C(=S)C=S
0, 9 ± 3, 96 ± 3, 121 ± 3

---

CC/C(CO)=N\C < CC/C(=N\C)OC < CCC(C=O)NC < CC/C(CO)=N/C < C/C=C(/CO)NC < CCC1(NC)CO1
0, 1 ± 2, 5 ± 2, 25 ± 2, 30 ± 2, 64 ± 2

---

C=C(C)CNC(C)=O < CC1=NCC(C)CO1 < C=C(C)C/N=C(/C)O < C/C=N/CC(C)C=O < C=C1NCC(C)CO1 < C=CCOC(C)N=C
0, 14 ± 2, 61 ± 2, 75 ± 2, 78 ± 2, 166 ± 2

---

CN1NC(C)(C)S[Si]1(C)C < C/N=C/[SiH](C)SC(C)(C)N < CN1C[SiH](C)SC(C)(C)N1 < C=[SiH]CN(C)NC(C)(C)S
0, 80 ± 3, 115 ± 3, 402 ± 3

---

C=C(O)C(=C)/C(Cl)=C(/C)C=O < C=C(O)C1=C(Cl)C(C)(C=O)C1 < C/C(O)=C1\C[C@]2(C=O)C[C@]12Cl
0, 24 ± 3, 56 ± 3

---

C=C/C=C/c1ccccc1 < C1=C(c2ccccc2)CC1 < c1ccc([C@@H]2[C@H]3C[C@H]32)cc1 < CC1=CC1c1ccccc1
0, 39 ± 2, 122 ± 2, 133 ± 2

---

CN(C)C1=CC(O)=C[SiH]1C < CN(C)[C@]12C=C(O)[C@H]1[Si@H]2C < C=[SiH]C1(N(C)C)C=C(O)C1
0, 215 ± 3, 274 ± 3

---

C=C=C=C(Br)C=C < C=C=C(Br)C#CC < C#CC(Br)=C=CC < C=C=C1C(C)=C1Br
0, 26 ± 2, 38 ± 2, 121 ± 2